Loss of water, calculated (gas phase, no zero-point energy; products apart; closed-shell steps only)

barrier, reaction energy in kcal/mol
CCC(O)/C(C)=C\O>>CC/C=C(/C)C=O.O  35.7 ± 0.3  5.6 ± 0.3
C[SiH2][C@@](O)(OCO)[C@H](N)S>>C/[SiH]=C(\OCO)C(N)S.O  67.9 ± 0.7  39.1 ± 0.7
C/C(N)=C(\O)CC=N>>CC(N)=C=CC=N.O  73.3 ± 0.6  24.5 ± 0.6
O=C(O)CC(Br)CO>>C=C(Br)CC(=O)O.O  73.4 ± 0.6  16.1 ± 0.6
C[C@@H](O)[C@@H](F)C(=O)S>>C=CC(F)C(=O)S.O  75.0 ± 0.6  16.7 ± 0.6